[1,3] hydrogen shift, calculated (electronic energies, gas phase; closed-shell steps only; ±3 kJ/mol)

reaction energy, barrier in kJ/mol
- N=C=C(N)C1=C(Cl)COCO1 → N=CC(=N)C1=C(Cl)COCO1: -51, 226
- CCO/C(O)=C(/C)NNC → CCOC(=O)C(C)NNC: -105, 234
- CC(C)C(Br)=C=O → CC(C)=C(Br)C=O: -27, 263
- C=C[C@@](C)(NC)[C@H](C)C=O → C=CC(C)(NC)/C(C)=C/O: 30, 294
- C=C(N)/C(CC)=C(\C)Cl → [CH-]=C([NH3+])/C(CC)=C(\C)Cl: 286, 309
- CC(F)OCCN → CC(F)O[CH-]C[NH3+]: 259, 317